Isomers, calculated energies in kJ/mol (gas phase, no zero-point energy; best shapes found; ±2 kJ/mol)

CC(/C=C/F)=C\F  0
C=CC(F)C(=C)F  19
C=C1C[C@H](F)[C@H]1F  26
FCC1=CC(F)C1  46
FC[C@@]12C[C@H]1[C@H]2F  111

CN[C@@H]1[C@@H](Br)N[Si@@H]1O  0
CNC([SiH2]O)C(=N)Br  70
CN[C@H]1[SiH2]ON[C@@H]1Br  252